Computed reactant, transition state and product (gas phase, electronic energies; ±0.5 kcal/mol)

C=CC1BCCN1 → C=C[BH-]1C=[NH+]CC1 ([1,2] shift of a group)

17
reactant, positions in Å
C -0.8 -1.1 -2.2
C -0.6 -0.1 -1.3
C -0.8 -0.4 0.2
B 0.6 -1.0 0.6
C 1.3 0.1 1.4
C 0.5 1.4 1.1
N -0.9 0.9 1.0
H -1.1 -2.1 -2.0
H -0.6 -0.8 -3.3
H -0.3 0.8 -1.6
H -1.7 -1.0 0.4
H 0.9 -2.1 0.4
H 1.3 -0.1 2.4
H 2.4 0.3 1.1
H 0.8 1.9 0.2
H 0.5 2.1 1.9
H -1.5 1.5 0.6

17
transition state, 13 kcal/mol above the reactant
C -0.5 -1.2 -2.1
C -0.1 -0.3 -1.2
C -1.0 -0.4 0.4
B 0.4 -0.9 0.5
C 1.3 0.2 1.2
C 0.3 1.4 1.1
N -1.0 0.9 0.9
H -0.8 -2.2 -1.8
H -0.4 -1.0 -3.2
H 0.2 0.7 -1.4
H -1.9 -0.9 0.2
H 0.7 -2.1 0.4
H 1.4 -0.1 2.2
H 2.2 0.5 0.8
H 0.6 2.1 0.3
H 0.3 2.1 2.0
H -1.7 1.5 0.5

17
product, 0 kcal/mol relative to the reactant
C 0.2 -1.6 -2.3
C 0.3 -0.6 -1.4
C -1.3 -0.1 0.6
B 0.2 -0.8 0.2
C 1.1 0.3 1.1
C 0.2 1.6 1.3
N -1.2 1.0 1.1
H 0.1 -2.6 -1.9
H 0.3 -1.4 -3.3
H 0.4 0.4 -1.8
H -2.3 -0.5 0.4
H 0.2 -1.9 0.5
H 1.3 -0.1 2.0
H 2.0 0.6 0.6
H 0.3 2.3 0.5
H 0.2 2.0 2.3
H -2.0 1.6 1.3

Changing bonds at start, saddle and product (Å; atoms numbered as listed): C2–C3 1.52, 1.81, 2.53; C2–B4 2.41, 1.82, 1.61